[1,2] hydrogen shift, calculated barrier and reaction energy (gas phase, no zero-point energy; closed-shell steps only; machine-learned potential)

(barrier, reaction energy; kJ/mol)
c1csc(-c2ccon2)c1>>[C]1CC=C(c2ccon2)S1  293 ± 3  246 ± 3
Cn1[c-][n+](C)cc1C(F)F>>CN1[C]C(C(F)F)N(C)[C]1  295 ± 3  196 ± 3
C=C1C=NNC1C>>C=C1[CH-][NH+]=NC1C  267 ± 2  80 ± 2
C/N=C(\Cl)OC#CNC>>C/N=C\[C]O/C(Cl)=N/C  307 ± 3  79 ± 3
N#CC(O)N=O>>N#C/C(O)=[NH+]\[O-]  219 ± 2  -14 ± 2
N=CCCOC#CN>>N=C[C]OCCC=N  312 ± 3  72 ± 2
CC[B-]1(C)[SH+]N=C1NC>>CC[B-]1(C)SN/C1=[NH+]\C  150 ± 3  -35 ± 3
S=COC1CCCC=N1>>S=COC1CCC[C]N1  341 ± 3  144 ± 3
C=NC/C=N/O>>[CH2-]/[NH+]=C\C=N\O  265 ± 2  72 ± 2
N#CC(O)N=O>>N#C/C(O)=[NH+]/[O-]  203 ± 2  -57 ± 2
CCC1=COCC1>>CCC1[C]OCC1  268 ± 1  166 ± 1
CC1NCOCN1C>>C[C-]1NCOC[NH+]1C  345 ± 2  232 ± 2